Calculated start, saddle point and product (gas phase, electronic energies; from a machine-learned potential, ±3 kJ/mol)

C[C@@H]1O[C@@]1(C)[C@](C)(F)CF → C=C[C@@](C)(O)[C@](C)(F)CF

22
reactant, positions in Å
C 0.335 1.301 -2.390
C 0.616 0.856 -0.977
O 1.123 -0.484 -0.799
C -0.178 -0.172 -0.289
C -1.334 -0.826 -0.995
C -0.232 -0.257 1.232
C 0.109 -1.657 1.704
F -1.544 0.024 1.618
C 0.657 0.731 1.955
F 0.277 2.035 1.701
H 0.679 2.322 -2.539
H -0.726 1.263 -2.627
H 0.864 0.656 -3.090
H 1.132 1.580 -0.361
H -2.248 -0.264 -0.818
H -1.486 -1.840 -0.632
H -1.140 -0.874 -2.062
H 0.032 -1.712 2.788
H 1.120 -1.917 1.398
H -0.581 -2.378 1.275
H 1.693 0.598 1.639
H 0.572 0.569 3.027

22
transition state, 252 kJ/mol above the reactant
C 0.190 1.398 -2.305
C 0.241 1.224 -0.916
O 1.082 -0.548 -0.868
C -0.164 -0.097 -0.360
C -1.389 -0.736 -0.988
C -0.171 -0.251 1.172
C 0.147 -1.678 1.574
F -1.455 0.058 1.628
C 0.788 0.662 1.909
F 0.419 1.994 1.792
H 0.757 2.204 -2.741
H -0.666 1.042 -2.859
H 0.902 0.290 -2.028
H 0.900 1.831 -0.316
H -2.286 -0.164 -0.756
H -1.522 -1.747 -0.614
H -1.268 -0.802 -2.065
H 0.037 -1.779 2.651
H 1.163 -1.927 1.279
H -0.531 -2.377 1.092
H 1.793 0.540 1.508
H 0.772 0.417 2.969

22
product, -27 kJ/mol relative to the reactant
C -0.774 1.919 -1.710
C 0.201 1.327 -1.024
O 1.488 -0.656 -0.656
C 0.178 -0.096 -0.519
C -0.834 -0.946 -1.277
C -0.093 -0.165 1.006
C -0.207 -1.593 1.511
F -1.317 0.464 1.226
C 0.946 0.532 1.861
F 1.108 1.865 1.539
H -0.669 2.941 -2.042
H -1.705 1.420 -1.939
H 1.751 -0.556 -1.573
H 1.104 1.873 -0.793
H -1.853 -0.668 -1.015
H -0.685 -1.998 -1.048
H -0.703 -0.804 -2.348
H -0.271 -1.597 2.598
H 0.659 -2.172 1.200
H -1.108 -2.055 1.118
H 1.905 0.031 1.741
H 0.621 0.487 2.900

Bond lengths, start to saddle to product (Å; atoms in order): C1–H13 1.09, 1.35, 3.54; C2–O3 1.44, 1.96, 2.39; O3–H13 2.57, 1.44, 0.96